Loss of hydrogen fluoride, calculated barrier and reaction energy (electronic energies, gas phase; products apart; closed-shell steps only; from a machine-learned potential, ±0.7 kcal/mol)

barrier, reaction energy in kcal/mol
CCC(C)(F)C(O)=S | C=C(CC)C(O)=S.F | 63.3 | 13.0
N=N/C(=C(\O)F)C(N)CCl | F.N=NC(=C=O)C(N)CCl | 58.2 | 11.3
CC[SiH2]C(F)/C(C)=C/OC | CC/[SiH]=C\C(C)=C\OC.F | 64.9 | 22.8
CC(C)=CC(F)CCCN | CC(C)=CC1CCCN1.F | 55.2 | 2.8
O=CC1=CCC(F)C1 | F.O=CC1=CCC=C1 | 62.4 | 10.7
C[C@H](O)[C@H](Br)C#C[C@@](C)(N)F | C=C(N)C#C[C@@H](Br)[C@H](C)O.F | 47.0 | 15.0